Calculated barriers (gas phase, no zero-point energy; from a machine-learned potential, ±2 kcal/mol)

C1=NC2=[CH:1]C[N:2]2[N:3]=1 → C(/N=C1/[CH:1]2C[N:2]12)#[N:3] ([1,5] shift of a group): broken N2-N3; formed C1-N2; barrier 6 kcal/mol

C1=[C:2]2N=[C:1]=N[N:4]2[CH2:3]1 → C([C:2]12N=[C:1]1N=[N:4]2)=[CH2:3] ([3,3] sigmatropic shift): broken C3-N4; formed C1-C2; barrier 10 kcal/mol